Isomers, calculated energies in kcal/mol (gas phase, no zero-point energy; best shapes found)

N/C=C1/CCC[SiH](Br)O1 < N[C@H]1CCC[Si@H](Br)C1=O < N[C@H](O)C1=CCC[Si@@H]1Br < N=C[C@@]1(O)CCC[Si@@H]1Br < N[C@@H]1O[C@@]12CCC[Si@@H]2Br
0.0, 26.1 ± 0.6, 28.3 ± 0.6, 31.2 ± 0.6, 44.3 ± 0.6

---

CC1[BH2-][O+](C)C(C=O)=C1 < C=[O+][BH2-]C(C)/C=C/C=O < C[O+]1[BH2-][C@@H]2C[C@@H]2/C1=C\O < CC1B[O+](C)/C(=C\[O-])C1 < [CH2-][O+]1[BH2-]C(C)C=C1C=[OH+]
0.0, 6.2 ± 0.6, 16.0 ± 0.6, 21.0 ± 0.7, 68.0 ± 2.1

---

C[C@@H]1C[C@@](C)(Cl)SC1=O < CC(=S)CC(C)C(=O)Cl < CC1=C(O)SC(C)(Cl)C1 < C=C(Cl)CC(C)C(O)=S < CC(=C=O)CC(C)(S)Cl
0.0, 17.5 ± 0.6, 19.2 ± 0.6, 24.2 ± 0.6, 33.5 ± 0.6

---

C[C@@]1(C(=O)F)S[C@H]1N < CC(S)(C=N)C(=O)F < C[C@@]1(C=N)S[C@]1(O)F
0.0, 3.5 ± 0.6, 19.8 ± 0.6